Computed activation energies (electronic energies, gas phase; relative to separate molecules; ±0.7 kcal/mol)

product, barrier (kcal/mol)

Reactions of C=C[C@H]1OC(=N)[C@H](CF)O1
O=C1NCC=COC1CF	43.3
C=C[C@@H](O)O[C@H](C#N)CF	71.4

---

Reactions of C=NCC1CN1.COC1C=C1F
CO[C@H]1[C@@H](F)[C@@H]1C/N=C/[C@@H]1CN1	26.2